Calculated reaction energies (electronic energies, gas phase; closed-shell steps only; from a machine-learned potential, ±1.1 kcal/mol)

**CCC1=C(Cl)N(C)C1**
→ C=C(CC)/C(Cl)=N/C: ΔE = -22.4 kcal/mol


**CS(=O)(=O)CC(=O)OCc1ccc(F)cc1**
→ CS(=O)(=O)/C=C(\O)OCc1ccc(F)cc1: ΔE = 15.5 kcal/mol
→ C=S(=O)(O)CC(=O)OCc1ccc(F)cc1: ΔE = 44.3 kcal/mol